Easiest reactions found, calculated (gas phase, no zero-point energy; products apart)

reaction, barrier, reaction energy (kcal/mol)
CNO[C@@]12CN1O[C@H]2N>>CNOC1=NC1.NC=O,39.4 ± 2.1,-30.3 ± 0.6
CNO[C@@]12CN1O[C@H]2N>>CNOC1(C=N)CN1O,43.9 ± 0.6,-3.2 ± 0.6